Computed reactions, easiest found (electronic energies, gas phase; relative to the pair in contact; products in contact)

reaction, reaction energy, barrier (kcal/mol)
C=CCN=C=N.C=[N+]([O-])[O-]>>C=CCN=C=[N-].C[N+](=O)[O-],-12.5 ± 0.7,4.3 ± 0.7
C=CCN=C=N.C=[N+]([O-])[O-]>>C=CCN=C=[N-].C=[N+]([O-])O,-7.5 ± 0.7,51.5 ± 0.7
C=CCN=C=N.C=[N+]([O-])[O-]>>C=CCC[N+](=O)[O-].N#C[NH-],-23.9 ± 0.7,55.7 ± 0.7
C=CCN=C=N.C=[N+]([O-])[O-]>>C=C=C.C=[N+]([O-])O.N#C[NH-],14.3 ± 0.7,57.4 ± 0.7
C=[N+]([O-])[O-].c1cc(C2CO2)ccn1>>C=[N+]([O-])OCC([O-])c1ccncc1,1.9 ± 0.9,20.3 ± 0.9
C=[N+]([O-])[O-].c1cc(C2CO2)ccn1>>O=[N+]([O-])CC1(C2CO2)C=C[N-]C=C1,15.9 ± 0.9,20.9 ± 0.9
C=[N+]([O-])[O-].c1cc(C2CO2)ccn1>>O=[N+]([O-])CC(C[O-])c1ccncc1,-18.8 ± 0.9,20.9 ± 0.9
C=[N+]([O-])[O-].c1cc(C2CO2)ccn1>>O=[N+]([O-])CCC([O-])c1ccncc1,-25.4 ± 0.9,21.6 ± 0.9
C=[N+]([O-])[O-].c1cc(C2CO2)ccn1>>[O-]N([O-])C[C@H]1C=[N+]=CC=C1[C@H]1CO1,19.6 ± 0.9,23.0 ± 0.9
C=[N+]([O-])[O-].c1cc(C2CO2)ccn1>>[O-]N([O-])C[C@H]1C=[N+]=CC=C1[C@@H]1CO1,21.3 ± 0.9,24.9 ± 0.9
C=[N+]([O-])[O-].c1cc(C2CO2)ccn1>>C=C([O-])c1ccncc1.C=[N+]([O-])O,-10.9 ± 0.9,55.2 ± 2.2
C=[N+]([O-])[O-].c1cc(C2CO2)ccn1>>[CH2-][N+](=O)OCOC=C1C=C[N-]C=C1,19.3 ± 0.9,56.8 ± 1.0
C=CC/C=C\[N+](=O)[O-].C=[N+]([O-])[O-]>>C=CCC(C=[N+]([O-])[O-])O[N+](=C)[O-],0.4 ± 0.8,3.9 ± 0.8
C=CC/C=C\[N+](=O)[O-].C=[N+]([O-])[O-]>>C=CCC(C=[N+]([O-])[O-])C[N+](=O)[O-],-23.4 ± 0.8,4.7 ± 0.9
C=CC/C=C\[N+](=O)[O-].C=[N+]([O-])[O-]>>C=CC/C=C\N=O.O=[N+]([O-])C[O-],-7.2 ± 0.8,24.6 ± 2.2
C=CC/C=C\[N+](=O)[O-].C=[N+]([O-])[O-]>>C=CC/C=C/O[N+](=C)[O-].O=N[O-],5.8 ± 0.8,46.8 ± 0.9
C=[N+]([O-])[O-].COOC>>COC[N+](=O)[O-].C[O-],-43.5 ± 0.6,18.8 ± 0.6
C=[N+]([O-])[O-].COOC>>C=[N+]([O-])[O-].COCO,-72.4 ± 0.6,24.3 ± 0.6
C=[N+]([O-])[O-].COOC>>COC[O-].C[N+](=O)[O-],-57.1 ± 0.6,25.1 ± 0.6
C=[N+]([O-])[O-].COOC>>C=O.C=[N+]([O-])[O-].CO,-61.6 ± 0.6,30.3 ± 0.6
C=[N+]([O-])[O-].COOC>>CC[N+](=O)[O-].CO[O-],-4.4 ± 0.6,36.0 ± 0.6
C=[N+]([O-])[O-].COOC>>C=[N+]([O-])OC.CO[O-],31.9 ± 0.6,40.0 ± 0.6